Calculated barriers for different R in [R]C=C=C with methanol (addition) (electronic energies, gas phase; relative to separate molecules; lowest routes found; machine-learned potential)

R = chloromethyl: C=C=CCCl.CO → C=C(CCCl)OC

| R | barrier (eV) | reaction energy (eV) |
|---|---|---|
| chloromethyl | 1.93 ± 0.02 | -1.54 ± 0.02 |
| chloro | 1.96 ± 0.02 | -1.58 ± 0.02 |
| dimethylphosphino | 1.98 ± 0.02 | -1.43 ± 0.02 |
| cyanomethyl | 2.01 ± 0.03 | -1.58 ± 0.03 |
| methoxymethyl | 2.13 ± 0.01 | -1.47 ± 0.01 |
| vinyl | 2.17 ± 0.01 | -1.32 ± 0.01 |
| methyl | 2.29 ± 0.01 | -1.48 ± 0.01 |